Computed reactions and their energies (electronic energies, gas phase; relative to the pair in contact; products in contact; ±0.5 kcal/mol)

From C=[O+]C.COCC(C)=C=O

| product | reaction energy (kcal/mol) | kind |
|---|---|---|
| C=O.COCC(C)=C=[O+]C | 10 | substitution at carbon |